Calculated relative energies of isomers, kcal/mol (electronic energies, gas phase; best shapes found; from a machine-learned potential, ±0.6 kcal/mol)

isomer,energy
C=C/C=C/OCN(C)C=C,0.0
C=C=C[C@H]1OCN(C)[C@@H]1C,2.4
C#C/C=C/OCN(C)CC,19.3
C=C=CC(C=C)OCNC,19.5

isomer,energy
S=CC1=CCSS1,0.0
S=C=C1CCSS1,5.8
S=CCC(=S)C=S,21.2
C1#CSSSCC1,22.1

isomer,energy
CS[C@]12CC[C@](F)(C[C@@H]1C)O2,0.0
C/C=C(/F)CC(C)C(=O)SC,4.8
CS[C@]1(O)CC=C(F)C[C@@H]1C,5.0

isomer,energy
C=C(C=S)C(N)C=N,0.0
C=CC=S=N/C=C/N,28.1
C=C=CSN/C=C/N,30.4

isomer,energy
CC(C)(S)OBCO,0.0
CC1(C)O[BH2-]C(O)[SH+]1,31.5
CC(C)(S)[O+]1[BH2-]C1O,41.0

isomer,energy
CC1=CC(F)CCS1,0.0
CC1C=C(F)CCS1,4.1
C[C@H]1SC[C@H]2[C@@H](F)[C@H]21,19.1